Computed activation energies (electronic energies, gas phase; closed-shell steps only; from a machine-learned potential)

C[CH:1]([Br:2])[N:3]1CC[CH2:4]1 → C/[CH:1]=[N:3]/CC[CH2:4][Br:2] (rearrangement): broken C1-Br2, N3-C4; formed Br2-C4; activation energy 57.0 ± 0.5 kcal/mol

CC(Br)[N:1]1[CH2:2][CH2:3][CH2:4]1 → CC(Br)[N:1]=[CH2:4].[CH2:2]=[CH2:3] (retro-[2+2] cycloaddition): broken N1-C2, C3-C4; activation energy 69.0 ± 2.1 kcal/mol